Lowest calculated barriers found (electronic energies, gas phase; products apart; closed-shell steps only; from a machine-learned potential)

From C=C(/C=C\S)c1ccc(F)cc1

| product | reaction energy (kJ/mol) | barrier (kJ/mol) |
|---|---|---|
| C/C(=C\C=S)c1ccc(F)cc1 | -24 ± 4 | 85 ± 4 |
| Fc1ccc([C@H]2C[C@@H]2C=S)cc1 | 23 ± 4 | 213 ± 9 |


From C=CCOC(=O)C[Si](C)(C)C

| product | reaction energy (kJ/mol) | barrier (kJ/mol) |
|---|---|---|
| C=C=C.C[Si](C)(C)CC(=O)O | 105 ± 3 | 276 ± 3 |
| C=CCO.C[Si](C)(C)C=C=O | 142 ± 3 | 312 ± 3 |
| C=CCOC(C)=O.C=[Si](C)C | 232 ± 3 | 392 ± 3 |


From CNOCC(C#CBr)OC

| product | reaction energy (kJ/mol) | barrier (kJ/mol) |
|---|---|---|
| C=O.CNOCC=C=CBr | 14 ± 3 | 197 ± 3 |
| CNOCC=C=C(Br)OC | -29 ± 3 | 249 ± 3 |
| C=N.COC(C#CBr)CO | -85 ± 3 | 249 ± 3 |


From C=C(C)C1[C@H](C)[C@H]1C

| product | reaction energy (kJ/mol) | barrier (kJ/mol) |
|---|---|---|
| C=CC(C)C=C(C)C | -17 ± 1 | 154 ± 2 |
| C/C=C(\C)C=C(C)C | -35 ± 1 | 273 ± 9 |
| C=C(C)/C(=C\C)CC | -27 ± 1 | 313 ± 8 |